Ring closure (ring of 4), calculated reaction energy and barrier (gas phase, no zero-point energy; closed-shell steps only)

(reaction energy, barrier; kcal/mol)
CN1C=C=C(N=O)CO1 | CN1C=C2ON=C2CO1 | -20.2 ± 0.6 | 19.9 ± 2.1
S=C/C=C/Cl | ClC1C=CS1 | 7.3 ± 0.4 | 28.2 ± 0.3
C=C=C(C)/C=C/Cl | C=C1C(C)=CC1Cl | -5.8 ± 0.5 | 32.8 ± 0.5
C=C1CCSC1=C=O | O=C1CC2=C1SCC2 | 4.5 ± 0.6 | 33.6 ± 0.6
C=C(C)C(N)=C=C(C)CC | CC/C(C)=C1/CC(C)=C1N | -6.9 ± 0.7 | 36.1 ± 0.7
C=CC(C)=C=CC(C)O | CC1=CC/C1=C/C(C)O | -3.9 ± 0.4 | 38.5 ± 0.4
C=C(C)/C(S)=C/CC | CCC1CC(C)=C1S | 5.1 ± 0.6 | 39.5 ± 0.6
C=CC(CS)=C(C)C | CC1(C)CC=C1CS | 7.0 ± 0.6 | 46.2 ± 0.6
C=C(/C=C(/C)S)OC | COC1=CC(C)(S)C1 | 8.9 ± 0.6 | 49.0 ± 0.6
C=C(C=N)CC | CCC1=CNC1 | 21.9 ± 0.4 | 52.5 ± 0.4
C=C1CSNOC1=O | C1OC2=C1CSNO2 | 38.8 ± 0.6 | 61.0 ± 0.6
C=C1CCC2(CCC2)C1=O | C1CC2(C1)CCC1=C2OC1 | 48.3 ± 0.4 | 71.0 ± 0.4